Isomers by computed energy, kcal/mol (gas phase, no zero-point energy; best shapes found; machine-learned potential)

isomer,energy
C/C(CBr)=C(/C)SN,0.0
C=C(C)C(C)(Br)SN,1.7 ± 0.6
CC(=S=N)C(C)CBr,17.5 ± 0.6

isomer,energy
CC/N=C/CC(O)F,0.0
CC/N=C/C(F)CO,8.1 ± 0.6
CCN[C@H]1OC[C@@H]1F,19.8 ± 0.6

isomer,energy
C/C(CO)=N\SNC=S,0.0
C=C(CO)N1SCNS1,20.5 ± 0.7
C=NSN(S)C(=C)CO,32.7 ± 0.7
C/C(CO)=N/SCN=S,33.6 ± 2.1
C=C(CO)/N=S1/NCS1,37.7 ± 0.7
CC1(CO)N2SCN=S21,42.2 ± 0.7

isomer,energy
CSC1=C(C)OCC1,0.0
C=C1OCCC1SC,4.7 ± 0.6
C=C(C)C(=S)CCO,9.4 ± 0.6
C=C=C(CCO)SC,27.5 ± 0.6

isomer,energy
C=C1/C(=C\C)OC1(C)C,0.0
C=C(C#CC)C(C)(C)O,5.0 ± 0.4
CC#C[C@]1(C)C[C@]1(C)O,14.3 ± 0.4
CC#C[C@]1(C)C[C@@]1(C)O,14.4 ± 0.4
C=C=C=C(C)C(C)(C)O,15.4 ± 0.4
CC1=C=C(C)C(C)(C)O1,24.1 ± 0.4

isomer,energy
CNC(=O)CC(=O)Cl,0.0
C=C(NC)OC(=O)Cl,26.1 ± 0.6
C/N=C1\CC(O)(Cl)O1,34.8 ± 0.6